Calculated barriers (gas phase, electronic energies; ±0.4 kcal/mol)

CC(/C=[CH:1]/C)=[C:2](/O)C(C)C>>CC1=C[C@H:1](C)[C@@:2]1(O)C(C)C
formed C1–C2
activation energy 48.8 kcal/mol

C/C=C/[C:1](C)=C(/C(C)C)[OH:2]>>C/C=C/[CH:1](C)C(C(C)C)=[O:2]
broken O2–H3; formed C1–H3
activation energy 63.5 kcal/mol